Calculated relative energies of isomers, kcal/mol (gas phase, no zero-point energy; best shapes found)

CP1NNCC(F)C(=O)O1  0.0
C=C(F)C(=O)OP(C)NN  5.6 ± 0.7
C=C(F)C1(O)NNP(C)O1  11.9 ± 0.7
CP1NNCC(F)=C(O)O1  20.7 ± 0.7
C=P(=[NH+]N)O/C([O-])=C(\C)F  64.2 ± 2.1

C=C1CNCO[C@@H]([C@@H](C)N)O1  0.0
C[C@@H](N)[C@@H]1OCN2C[C@]2(C)O1  9.7 ± 0.8
C[C@H]1NC[C@@H]2CNCO[C@@H]1O2  20.6 ± 0.8